Calculated reactions (gas phase, electronic energies; machine-learned potential)

Reactions of CS/C(C)=C\CBr
→ [CH2-]/C=C(/C)[S+](C)Br: barrier 132 ± 2 kJ/mol
→ Br.C=C=C(C)SC: barrier 196 ± 9 kJ/mol
→ C.CC(=S)/C=C/Br: barrier 291 ± 2 kJ/mol
→ C.CC(=S)/C=C\Br: barrier 307 ± 2 kJ/mol
→ C=C=CCBr.CS: barrier 364 ± 2 kJ/mol